Easiest reactions found, calculated (electronic energies, gas phase; reactants and products apart; closed-shell steps only; from a machine-learned potential)

From CC#CC=C=O.CCO

| product | barrier (kcal/mol) | reaction energy (kcal/mol) | kind |
|---|---|---|---|
| CC#CCC(=O)OCC | 37 ± 1 | -38 ± 1 | addition |
| C/C=C(\C=C=O)OCC | 51 ± 1 | -30 ± 1 | addition |
| CC=C=CC(=O)CCO | 63 ± 1 | -31 ± 1 | addition |
| CC(CCO)C1=CC1=O | 70 ± 2 | -14 ± 1 |  |

* * *

From CP(C)C.NC(=O)C=C=O

| product | barrier (kcal/mol) | reaction energy (kcal/mol) | kind |
|---|---|---|---|
| CP(C)CC(=O)/C=C(/N)O | 40 ± 1 | -22 ± 1 | addition |
| CP(C)CC(=O)CC(N)=O | 66 ± 1 | -26 ± 1 | addition |

* * *

From N#CC12CCN(CSC1)C2=O

| product | barrier (kcal/mol) | reaction energy (kcal/mol) | kind |
|---|---|---|---|
| C=[N+]1CCC(C#N)(C[S-])C1=O | 50 ± 2 | +46 ± 2 | ring opening |
| N#CC1(C=O)CCN=CSC1 | 76 ± 1 | +15 ± 1 |  |
| N#CC1=CSCN(C=O)CC1 | 81 ± 1 | +1 ± 1 |  |
| N#CC1(C=O)CC=NCSC1 | 88 ± 1 | +19 ± 1 |  |
| N#CC1=CCN(C=O)CSC1 | 95 ± 2 | +3 ± 1 |  |
| N#C[C@]12CCN(C[C@@H]1S)C2=O | 99 ± 1 | +10 ± 1 |  |

* * *

From F.O=C=Cc1ccco1

| product | barrier (kcal/mol) | reaction energy (kcal/mol) | kind |
|---|---|---|---|
| O=C(F)Cc1ccco1 | 32 ± 1 | -29 ± 1 | addition |
| O/C(F)=C\c1ccco1 | 41 ± 1 | -13 ± 1 | addition |
| O=C=CC1(F)CC=CO1 | 45 ± 1 | 0 ± 1 | addition |
| O=C=C[C@H]1OC=C[C@@H]1F | 54 ± 1 | +7 ± 1 | addition |
| O=CC(F)c1ccco1 | 65 ± 1 | -6 ± 1 | addition |

* * *

From C=C(N)OCF.CN1CNCS1

| product | barrier (kcal/mol) | reaction energy (kcal/mol) | kind |
|---|---|---|---|
| CN1CN(CC(N)OCF)CS1 | 94 ± 1 | -12 ± 1 | addition |

* * *

From O=C=C=NCF

| product | barrier (kcal/mol) | reaction energy (kcal/mol) | kind |
|---|---|---|---|
| C=[N+]=C=C([O-])F | 35 ± 1 | -8 ± 1 | [1,4] shift of a group |
| N#CC(=O)CF | 46 ± 1 | -39 ± 1 | [1,3] shift of a group |
| [O-]C#C/[NH+]=C\F | 56 ± 1 | +10 ± 1 | [1,2] hydrogen shift |
| O=C=C/N=C/F | 57 ± 1 | -27 ± 1 | [1,3] hydrogen shift |

* * *

From C[Si](C)(C)C=C=O.O=[O+][O-]

| product | barrier (kcal/mol) | reaction energy (kcal/mol) | kind |
|---|---|---|---|
| C[Si](C)(C)C1OOOC1=O | 8 ± 1 | -60 ± 1 | [3+2] cycloaddition |

* * *

From CCC(=O)N(OC)SC

| product | barrier (kcal/mol) | reaction energy (kcal/mol) | kind |
|---|---|---|---|
| C=O.CC/C(O)=N\SC | 43 ± 1 | -15 ± 1 | loss of formaldehyde |
| C=S.CC/C(O)=N\OC | 44 ± 1 | +23 ± 1 |  |
| C=O.CC/C(O)=N/SC | 46 ± 2 | -16 ± 1 | loss of formaldehyde |
| C=S.CC/C(O)=N/OC | 48 ± 1 | +18 ± 1 |  |
| CC=C=O.CONSC | 76 ± 1 | +39 ± 1 |  |